Computed reactions and their energies (gas phase, electronic energies; relative to separate molecules; products in contact; ±0.6 kcal/mol)

From BrC1CN=N1.CC1=C(S)C1F

| product | reaction energy (kcal/mol) | kind |
|---|---|---|
| BrC1C[NH+]=N1.CC1=C([S-])C1F | 12.5 | hydrogen transfer between molecules |

From CNC.CS(=O)(=O)C=N

| product | reaction energy (kcal/mol) | kind |
|---|---|---|
| CN(C)NC=S(C)(=O)O | 39.5 | addition |
| CN(C)S(C)(=O)(O)C=N | 42.9 | addition |
| CNCC(N)S(C)(=O)=O | -28.8 | addition |
| CNCNC=S(C)(=O)O | 25.5 | addition |